Isomers, calculated energies in kcal/mol (electronic energies, gas phase; best shapes found; from a machine-learned potential)

CC1C=CC(=O)NC1 < C[C@H]1CN[C@@H]1C=C=O < CC(C=C=C=O)CN
0, 46 ± 1, 52 ± 1

C=C(C)[Si@@H]1N=C[Si@@H]1O < C=C1C[N+](=[SiH-])C[SiH]1O < C=C1CN2C[Si@H](O)[Si@H]12 < O[SiH]1CC23C[N+]2(C1)[SiH-]3
0, 2 ± 1, 18 ± 1, 25 ± 1

CCC1=C(C)OC(CC)CC1 < CC/C=C/CC(CC)C(C)=O < CC/C=C/C/C(CC)=C(/C)O
0, 6 ± 1, 15 ± 1

C/C(=C\S)C(=O)ON < C=C(C=S)C(O)ON < C=C1[C@H](ON)O[C@H]1S
0, 27 ± 1, 42 ± 1

CC(=O)C(C)(F)Cl < CO/C(F)=C(\C)Cl < C=C(OC)C(F)Cl < CO/C(C)=C(\F)Cl
0, 25 ± 1, 26 ± 1, 32 ± 1

CN/C(C)=N/C(C)F < C/N=C(\C)NC(C)F < C=C([N-]C(C)F)[NH2+]C
0, 1 ± 1, 45 ± 1

Cc1cc2c(o1)OC(=O)C2 < CC#CC1CC(=O)OC1=O < C/C=C1/[C@@H]2C(=O)OC(=O)[C@H]12 < CC#CC(=C=O)CC(=O)O < CC#CC1C=C(O)OC1=O < CC#CC(C=C=O)C(=O)O < C=C1OC(=O)C=C=C(C)O1 < CC1=C=C2CC(=O)OC2O1
0, 4 ± 1, 7 ± 1, 25 ± 1, 27 ± 1, 29 ± 1, 49 ± 1, 56 ± 1

CCNC(=S)C1(C)SC1=S < CCNC(=S)C(=S)C(C)=S < CC/N=C(/S)C1(C)SC1=S < CCN[C]C1(C)SSC1=S
0, 1 ± 1, 17 ± 1, 32 ± 1

CC(C)(C)C1=CCCSCO1 < CC/C=C(\OC=S)C(C)(C)C < CC(C)(C)[C@]12C[C@H]1CSCO2 < C=C/C=C(\OCS)C(C)(C)C
0, 5 ± 1, 8 ± 1, 17 ± 1

C=C(PC)C(=O)N=O < C=C([P-]C)C(=O)[NH+]=O < C=[PH+]C(=C)/C(O)=N\[O-]
0, 6 ± 2, 41 ± 2